Calculated reaction path (gas phase, electronic energies; from a machine-learned potential, ±0.06 eV)

C=C1NN(C)C1(C#N)N=O → CN1NC(CN=O)=C1C#N ([1,3] shift of a group)

16
reactant, positions in Å
C 0.46 -2.29 -0.67
C 0.01 -1.06 -0.49
N -1.19 -0.37 -0.82
N -0.56 0.92 -0.46
C -1.38 1.65 0.48
C 0.60 0.20 0.09
C 0.81 0.25 1.53
N 0.96 0.33 2.68
N 1.88 0.58 -0.68
O 2.88 0.31 -0.08
H 1.44 -2.57 -0.30
H -0.13 -3.04 -1.18
H -1.41 -0.38 -1.81
H -2.25 2.02 -0.05
H -0.81 2.50 0.85
H -1.71 1.04 1.33

16
transition state, 0.66 eV above the reactant
C 0.50 -2.08 -0.50
C -0.06 -0.86 -0.22
N -1.19 -0.18 -0.79
N -0.75 1.05 -0.12
C -1.77 1.68 0.70
C 0.26 0.29 0.52
C 1.10 0.65 1.58
N 1.82 0.94 2.45
N 2.25 -0.76 -1.73
O 3.30 -0.92 -1.26
H 1.33 -2.44 0.09
H 0.02 -2.75 -1.20
H -1.13 -0.06 -1.79
H -2.51 2.14 0.04
H -1.29 2.45 1.29
H -2.26 0.96 1.35

16
product, -0.23 eV relative to the reactant
C 0.82 -1.86 -0.57
C 0.17 -0.58 -0.23
N -0.95 0.04 -0.86
N -0.64 1.26 -0.10
C -1.77 1.71 0.70
C 0.36 0.49 0.57
C 1.10 0.83 1.73
N 1.70 1.12 2.67
N 1.53 -1.71 -1.89
O 2.66 -2.11 -1.87
H 1.53 -2.17 0.19
H 0.07 -2.64 -0.74
H -0.85 0.21 -1.86
H -2.51 2.15 0.04
H -1.40 2.49 1.37
H -2.21 0.90 1.27

Changing bonds at start, saddle and product (Å; atoms numbered as listed): C6–N9 1.53, 3.19, 3.50; C1–N9 3.20, 2.52, 1.51